Loss of ketene, calculated barrier and reaction energy (electronic energies, gas phase; products apart; closed-shell steps only; machine-learned potential)

(barrier, reaction energy; kcal/mol)
CCC(CC)CC(C)=O | C=C=O.CCC(C)CC | 90.3 ± 0.4 | 27.8 ± 0.4
C=C(O)O/C(=C/N(C)P)NO | C=C=O.CN(P)/C=C(/[O-])[NH2+]O | 21.1 ± 0.8 | 17.8 ± 0.8
C#COC(C)(C)C(C)(N)C=C | C=C=O.C=CC(C)(N)C(=C)C | 34.2 ± 0.8 | -12.6 ± 0.8
C/N=C(\CCO)C(C)=O | C/N=C\CCO.C=C=O | 89.1 ± 0.6 | 33.9 ± 0.6
CC(=O)[C@@]1(C)[C@@H]2C[C@@H]21 | C=C=O.C[C@H]1[C@H]2C[C@@H]12 | 88.1 ± 0.4 | 29.9 ± 0.3